Isomers by computed energy, kJ/mol (gas phase, electronic energies; best shapes found; machine-learned potential, ±3 kJ/mol)

isomer,energy
C=C(CCl)[C@@H](C)[Si@@H](C)O,0
CC[SiH](C)CC(=O)CCl,83
C[C@H]1[Si@@H](C)C[C@]1(O)CCl,132

isomer,energy
C/[S+]=C(\C)C(=O)OC(C)=O,0
CC(=O)O[S+](C)C(C)=C=O,59
C=C(O)O[S+](C)C(C)=C=O,162